Isomers, calculated energies in kcal/mol (gas phase, no zero-point energy; best shapes found; machine-learned potential, ±0.7 kcal/mol)

C/C=C(\C)C(C)OSC  0.0
C=C(OSC)C(C)CC  0.7
CSOC1(C)[C@H](C)[C@H]1C  7.4

CC1(C)C[C@](C)(Cl)[C@H](Cl)N1  0.0
C[C@@H]1[C@H](Cl)NC(C)(C)[C@@H]1Cl  1.8
C=C(C)C[C@](C)(Cl)[C@@H](N)Cl  12.5
CC(Cl)CC(C)(C)/N=C\Cl  15.3